[2,3] sigmatropic shift: 6 computed examples (gas phase, electronic energies; machine-learned potential, ±3 kJ/mol)

reaction energy, barrier in kJ/mol
C=CNC(C=C)[N+](=O)[O-] → C=CN/C=C/CON=O: -2, 123
C=CC(N/C=C\C(F)F)[N+](=O)[O-] → O=NOC/C=C/N/C=C\C(F)F: -8, 127
C=CC(N/C=C/B(O)O)[N+](=O)[O-] → O=NOC/C=C/N/C=C/B(O)O: 3, 137
C=CNC(C=C)[N+](=O)[O-] → C=CN/C=C\CON=O: -3, 151
C=CC(N/C=C/C(F)(F)F)[N+](=O)[O-] → O=NOC/C=C\N/C=C/C(F)(F)F: -2, 160
S=C=C1SNC1=S → c1s[nH+][c-]ssc#1: 157, 167